Lowest calculated barriers found (gas phase, electronic energies; products apart; closed-shell steps only; machine-learned potential, ±3 kJ/mol)

reaction, barrier, reaction energy (kJ/mol)
CC(C)(N)ONC(F)S >> CC(C)(N)ONC=S.F  95  -3
CC(C)(N)ONC(F)S >> CC(C)(N)O[NH2+]C(F)[S-]  135  +70
CC(C)(N)ONC(F)S >> CC(C)(N)O/N=C/S.F  195  -1
CC(C)(N)ONC(F)S >> CC(C)=N.ONC(F)S  208  +62
CC(C)(N)ONC(F)S >> C=C(C)N.ONC(F)S  226  +78
CC(C)(N)ONC(F)S >> CC(C)(N)O.N=C(F)S  272  -117
CCC(S)ONCCO >> CCC=S.OCCNO  194  +77
CCC(S)ONCCO >> CCC(O)S.N=CCO  307  -92